Lowest calculated barriers found (gas phase, no zero-point energy; products apart; closed-shell steps only)

reactant: CS[C@H]1CCCO[Si@@H]1O
product: CSCCCCO[SiH]=O
barrier: 70.5 ± 0.6 kcal/mol
reaction energy: 34.2 ± 0.6 kcal/mol

reactant: CS[C@H]1CCCO[Si@@H]1O
product: CS.O[SiH]1C=CCCO1
barrier: 74.0 ± 0.6 kcal/mol
reaction energy: 21.1 ± 0.6 kcal/mol

reactant: CS[C@H]1CCCO[Si@@H]1O
product: C=CCC(SC)[SiH](O)O
barrier: 76.7 ± 0.6 kcal/mol
reaction energy: 7.6 ± 0.6 kcal/mol

reactant: CS[C@H]1CCCO[Si@@H]1O
product: CCCC(SC)[Si](=O)O
barrier: 81.5 ± 0.6 kcal/mol
reaction energy: 12.7 ± 0.6 kcal/mol

reactant: CS[C@H]1CCCO[Si@@H]1O
product: CSC1CCC[Si]1(O)O
barrier: 110.7 ± 2.1 kcal/mol
reaction energy: -17.2 ± 0.6 kcal/mol